Calculated start, saddle point and product (gas phase, no zero-point energy; from a machine-learned potential, ±0.6 kcal/mol)

CC(C)(F)[SiH](N)CO → CC(C)(CO)[SiH](N)F

Start (Å)
C 1.44 -0.62 -1.14
C 0.64 0.57 -0.64
C 1.44 1.41 0.33
F 0.38 1.39 -1.78
Si -1.08 0.10 -0.00
N -1.93 -0.53 -1.34
C -1.02 -1.18 1.37
O -0.45 -0.63 2.57
H 2.38 -0.28 -1.58
H 0.88 -1.18 -1.89
H 1.67 -1.29 -0.31
H 1.65 0.83 1.23
H 2.38 1.71 -0.12
H 0.88 2.30 0.62
H -1.65 1.33 0.63
H -2.85 -0.92 -1.23
H -1.86 -0.05 -2.22
H -2.00 -1.62 1.56
H -0.37 -2.01 1.08
H -0.98 0.13 2.81

Saddle point (Å), 30.3 kcal/mol above the start
C 1.55 -0.59 -1.23
C 0.84 0.32 -0.31
C 1.64 1.17 0.57
F -0.63 1.46 -1.53
Si -1.06 0.34 -0.27
N -1.94 -0.63 -1.38
C -1.07 -0.94 1.20
O -0.53 -0.33 2.39
H 2.46 -0.16 -1.63
H 0.90 -1.00 -1.99
H 1.85 -1.41 -0.57
H 1.49 0.69 1.55
H 2.70 1.23 0.32
H 1.19 2.15 0.67
H -1.60 1.45 0.58
H -2.49 -1.41 -1.08
H -2.22 -0.28 -2.28
H -2.09 -1.30 1.40
H -0.47 -1.83 1.03
H -1.00 0.50 2.51

Product (Å), -53.6 kcal/mol from the start
C 1.22 -0.95 -0.92
C 0.48 -0.07 0.10
C 1.48 0.82 0.84
F -0.13 1.51 -2.12
Si -0.79 1.02 -0.75
N -2.23 0.14 -0.96
C -0.23 -0.99 1.11
O -1.13 -0.29 1.96
H 1.78 -0.34 -1.62
H 0.54 -1.58 -1.49
H 1.92 -1.61 -0.40
H 2.27 0.21 1.28
H 1.95 1.54 0.16
H 0.99 1.37 1.64
H -1.14 2.24 -0.03
H -2.21 -0.80 -1.34
H -3.07 0.61 -1.27
H -0.74 -1.80 0.58
H 0.52 -1.44 1.76
H -1.94 -0.16 1.45

Changing bonds at start, saddle and product (Å; atoms numbered as listed): C2–F4 1.43, 2.22, 2.80; Si5–C7 1.88, 1.95, 2.79; C2–C7 3.14, 2.75, 1.53; F4–Si5 2.63, 1.73, 1.60


CN(C)C/C(O)=C(\F)CF → C=C(F)C(=O)CN(C)C.F (loss of hydrogen fluoride)

Start (Å)
C -1.76 0.11 2.27
N -1.21 0.16 0.93
C -1.65 -1.00 0.17
C 0.24 0.21 0.99
C 0.85 0.56 -0.32
O 0.70 1.87 -0.67
C 1.52 -0.28 -1.11
F 1.62 -1.59 -0.78
C 2.17 0.08 -2.39
F 1.26 0.71 -3.25
H -2.85 0.09 2.22
H -1.46 0.99 2.83
H -1.43 -0.78 2.83
H -1.32 -1.95 0.63
H -1.25 -0.96 -0.84
H -2.74 -1.01 0.11
H 0.67 -0.73 1.36
H 0.52 1.00 1.69
H 0.74 1.95 -1.63
H 2.99 0.79 -2.25
H 2.54 -0.82 -2.89

Saddle point (Å), 28.7 kcal/mol above the start
C -1.71 0.17 2.33
N -1.20 0.29 0.97
C -1.86 -0.67 0.09
C 0.23 0.08 0.97
C 0.85 0.37 -0.36
O 0.46 1.40 -1.02
C 1.84 -0.42 -0.94
F 1.96 -1.72 -0.57
C 2.49 0.05 -2.06
F 1.05 0.64 -3.20
H -2.78 0.36 2.32
H -1.23 0.91 2.96
H -1.54 -0.83 2.76
H -1.69 -1.71 0.40
H -1.51 -0.54 -0.93
H -2.93 -0.48 0.10
H 0.52 -0.94 1.26
H 0.69 0.76 1.69
H 0.68 1.20 -2.08
H 2.76 1.09 -2.10
H 3.06 -0.63 -2.68

Product (Å), -11.9 kcal/mol from the start
C -1.62 -0.01 2.39
N -1.22 0.17 1.00
C -2.16 -0.50 0.12
C 0.12 -0.30 0.81
C 0.75 0.19 -0.48
O 0.17 0.89 -1.28
C 2.16 -0.25 -0.71
F 2.67 -0.97 0.31
C 2.88 0.00 -1.79
F 0.90 1.89 -3.59
H -2.62 0.39 2.53
H -0.94 0.52 3.05
H -1.64 -1.08 2.68
H -2.21 -1.58 0.31
H -1.87 -0.34 -0.92
H -3.15 -0.08 0.26
H 0.21 -1.40 0.82
H 0.76 0.06 1.62
H 0.59 1.58 -2.76
H 2.47 0.57 -2.60
H 3.90 -0.37 -1.86

Bond lengths, start to saddle to product (Å; atoms in order): O6–H19 0.96, 1.09, 1.69; C9–F10 1.40, 1.93, 3.27; F10–H19 2.11, 1.31, 0.94


BN1C(F)=C(O)C1C → B/N=C(F)\C(O)=C\C (ring opening)

Start (Å)
B -1.94 0.83 -0.73
N -0.69 0.65 -0.16
C 0.53 1.35 -0.08
F 0.77 2.53 -0.61
C 1.19 0.45 0.65
O 2.39 0.23 1.21
C -0.04 -0.43 0.65
C 0.06 -1.76 -0.07
H -2.15 1.83 -1.33
H -2.74 -0.04 -0.58
H 2.98 0.96 1.00
H -0.53 -0.52 1.62
H -0.93 -2.21 -0.18
H 0.50 -1.61 -1.05
H 0.69 -2.44 0.50

Saddle point (Å), 32.7 kcal/mol above the start
B -2.10 1.16 -0.83
N -0.89 0.94 -0.21
C 0.30 1.42 0.09
F 0.61 2.72 0.03
C 1.08 0.40 0.55
O 2.42 0.24 0.71
C 0.12 -0.65 0.69
C 0.34 -2.03 0.18
H -2.17 2.01 -1.66
H -3.03 0.45 -0.56
H 2.88 0.90 0.19
H -0.66 -0.53 1.44
H -0.60 -2.48 -0.12
H 1.04 -2.05 -0.65
H 0.75 -2.65 0.99

Product (Å), -20.2 kcal/mol from the start
B -2.45 1.76 -0.21
N -1.09 1.64 -0.15
C 0.12 1.41 -0.09
F 1.00 2.45 -0.18
C 0.83 0.13 0.08
O 2.19 0.18 0.15
C 0.16 -1.03 0.15
C 0.83 -2.36 0.31
H -2.98 1.69 -1.27
H -3.05 1.94 0.81
H 2.46 1.10 0.07
H -0.91 -0.98 0.08
H 0.57 -3.02 -0.51
H 1.91 -2.25 0.35
H 0.49 -2.84 1.23

Changing bonds at start, saddle and product (Å; atoms numbered as listed): N2–C7 1.50, 2.08, 2.96